Calculated relative energies of isomers, kcal/mol (electronic energies, gas phase; best shapes found; ±0.6 kcal/mol)

O=C1C=CC=C=CN1 < O=C1C=C2CC2=CN1 < O=C1CC2=C(C=N1)C2 < N=CC1=C(C=C=O)C1
0.0, 2.7, 25.6, 29.0

---

CC(=O)C1=NCCO1 < C/C=N\C(=O)C(C)=O < C=C(O)C1=NCCO1 < C/C(O)=C1\N=CCO1 < C=C([O-])C1=[NH+]CCO1
0.0, 1.1, 4.3, 10.7, 28.9

---

C[C@H]1N[C@@H](O)[C@@H](Cl)C1(C)C < C[C@H]1NC[C@](O)(Cl)C1(C)C < C/C=N/CC(O)(Cl)C(C)C < C=CC(C)(C)C(O)(Cl)CN
0.0, 1.6, 6.2, 11.6

---

C=CC1(O)CC=NO1 < O=NC1CCC(=O)C1 < C=C(O)C1CC=NO1 < O[C@]12C=C[C@H](C1)NO2 < O=NC1CC=C(O)C1 < O=C1C[C@H]2C[C@@H]1N2O < CC(CC=C=O)N=O
0.0, 1.8, 3.2, 11.0, 12.6, 16.8, 23.1

---

C=CC(C)C(=N)C(=C)O < C=C1[C@H](C)[C@]1(N)C(C)=O < C#CC(C)/C(N)=C(\C)O < C=C(O)[C@]1(N)C(=C)[C@@H]1C < C=C1[C@H](C)[C@@]12N[C@@]2(C)O
0.0, 14.5, 19.4, 23.9, 41.9

---

C=NC(C)(S)CCN < CCNN(C)C(C)=S < CN1NCCC1(C)S < C[NH+]1NCCC1(C)[S-]
0.0, 4.1, 6.2, 21.9